[R]CC(=O)SC with methanol (addition): computed barriers against R (gas phase, no zero-point energy; relative to separate molecules; lowest routes found; from a machine-learned potential, ±0.7 kcal/mol)

R = tert-butyl: CO.CSC(=O)CC(C)(C)C → COC(O)(CC(C)(C)C)SC

barrier, kcal/mol
CO.CSC(=O)CCC#N → COC(O)(CCC#N)SC: 38
CO.CSC(=O)CC(C)(C)C → COC(O)(CC(C)(C)C)SC: 40
CO.CSC(=O)CO → COC(O)(CO)SC: 38
CO.CSC(=O)CBr → COC(O)(CBr)SC: 40
CO.CSC(=O)CC(F)F → COC(O)(CC(F)F)SC: 38
CO.CSC(=O)CCl → COC(O)(CCl)SC: 41
CO.CSC(=O)CP(C)C → COC(O)(CP(C)C)SC: 42
CO.CSC(=O)CCF → COC(O)(CCF)SC: 41
CO.CSC(=O)CNC(C)=O → COC(O)(CNC(C)=O)SC: 38